Calculated reactions and barriers (electronic energies, gas phase; ±0.5 kcal/mol)

C[BH-:3](C)[O+:2]1C(Cl)[CH2:1]1>>C[B:3](C)[O:2]C(Cl)[CH3:1]
broken C1–O2, B3–H4; formed C1–H4
energy change -74.4 kcal/mol, activation energy 38.6 kcal/mol

C[BH-:4]([O+:1]1C[CH:2]1Cl)[CH3:3]>>C[BH:4][O:1]C[CH:2](Cl)[CH3:3]
broken O1–C2, C3–B4; formed C2–C3
energy change -62.5 kcal/mol, activation energy 50.6 kcal/mol